Computed reactions and barriers (electronic energies, gas phase; reactants and products apart; closed-shell steps only)

reactant: C/[C:1](C=S)=[CH:2]/O.N#[C:5][CH:4]=C=[CH:3]N
product: C[C@:1](C=S)([C@@H:2](O)[C:5]#N)[C@H:3](N)C#[CH:4]
bonds: broken C4–C5; formed C1–C3, C2–C5
barrier: 49.2 ± 0.9 kcal/mol
reaction energy: -4.4 ± 0.8 kcal/mol

reactant: O=[C:2](OCO[CH3:1])[Cl:3]
product: O=[C:2]1OCO[CH2:1]1.[ClH:3]
bonds: broken C1–H4, C2–Cl3; formed C1–C2, Cl3–H4
barrier: 69.5 ± 0.5 kcal/mol
reaction energy: +0.7 ± 0.5 kcal/mol

reactant: C[O:1][CH2:2]O[C:3](=O)[Cl:4]
product: C[O:1][C:3](=O)O[CH2:2][Cl:4]
bonds: broken O1–C2, C3–Cl4; formed O1–C3, C2–Cl4
barrier: 75.7 ± 0.5 kcal/mol
reaction energy: -10.8 ± 0.5 kcal/mol

reactant: ClC([O:4][CH2:3][O:2][CH3:1])=[O:5]
product: ClC(=[O:4])[O:5][CH3:1].[O:2]=[CH2:3]
bonds: broken C1–O2, C3–O4; formed C1–O5
barrier: 79.0 ± 0.5 kcal/mol
reaction energy: +13.4 ± 0.5 kcal/mol

reactant: O=C(Cl)O[CH2:3][O:2][CH3:1]
product: O=C(Cl)O[CH:3]=[O:2].[CH4:1]
bonds: broken C1–O2, C3–H4; formed C1–H4
barrier: 88.0 ± 2.1 kcal/mol
reaction energy: -1.8 ± 0.5 kcal/mol

reactant: Cl[C:2](OCO[CH3:1])=[O:3]
product: Cl[C:2]1([OH:3])OCO[CH2:1]1
bonds: broken C1–H4; formed C1–C2, O3–H4
barrier: 89.3 ± 0.5 kcal/mol
reaction energy: +3.4 ± 0.5 kcal/mol

reactant: Fc1ccc([N:2]2[CH2:1][CH2:3]2)[cH:4]c1
product: FC1=C[CH2:4]/C(=[N:2]\[CH:3]=[CH2:1])C=C1
bonds: broken C1–N2, C3–H5; formed C4–H5
barrier: 65.0 ± 0.7 kcal/mol
reaction energy: +9.6 ± 0.7 kcal/mol

reactant: F[c:3]1ccc([N:2]2C[CH2:1]2)cc1
product: F[C:3]12C=CC(=[N:2]C[CH2:1]1)C=C2
bonds: broken C1–N2; formed C1–C3
barrier: 86.5 ± 2.1 kcal/mol
reaction energy: +43.8 ± 0.7 kcal/mol

reactant: F[c:3]1cc[c:2](N2C[CH2:1]2)cc1
product: F[C@@H:3]1C=C[C@@:2]2(C=C1)N1C[C@H:1]12
bonds: broken C1–H4; formed C1–C2, C3–H4
barrier: 96.0 ± 0.7 kcal/mol
reaction energy: +44.4 ± 0.7 kcal/mol

reactant: CC1=[C:1](F)C=[C:2]=C[CH2:3][NH:4]1
product: CC([C:1]1(F)C=[C:2]1C=[CH2:3])=[NH:4]
bonds: broken C3–N4; formed C1–C2
barrier: 40.0 ± 0.7 kcal/mol
reaction energy: +6.0 ± 0.6 kcal/mol

reactant: C[C:1]1=C(F)C=C=[CH:2]CN1
product: C[CH:1]1NC[C:2]#CC=C1F
bonds: broken C2–H3; formed C1–H3
barrier: 54.9 ± 0.7 kcal/mol
reaction energy: +16.8 ± 0.7 kcal/mol

reactant: C[C:1]1=C(F)C=[C:2]=C[CH2:3]N1
product: C[C@@H:1]1N[C@@H:3]2C=[C:2]2C=C1F
bonds: broken C3–H4; formed C1–H4, C2–C3
barrier: 85.3 ± 0.7 kcal/mol
reaction energy: +17.5 ± 0.6 kcal/mol

reactant: BrC1=NC[C@H:2](C=[CH2:1])[C@@H:3]1[OH:4]
product: Br/C(=N/C/[CH:2]=C/[CH3:1])[CH:3]=[O:4]
bonds: broken C2–C3, O4–H5; formed C1–H5
barrier: 43.0 ± 0.7 kcal/mol
reaction energy: +12.8 ± 0.6 kcal/mol

reactant: O[C@@H:4]1C(Br)=[N:3]C[C@@H:2]1C=[CH2:1]
product: O/[CH:4]=C(\Br)[N:3]1C[CH:2]=C[CH2:1]1
bonds: broken C2–C4; formed C1–N3
barrier: 60.4 ± 0.6 kcal/mol
reaction energy: +6.0 ± 0.6 kcal/mol

reactant: BrC1=NC[C@H]([CH:2]=[CH2:1])[C@@H]1[OH:3]
product: BrC1=NC[C@H]2[C@@H]1[O:3][C@@H:2]2[CH3:1]
bonds: broken O3–H4; formed C1–H4, C2–O3
barrier: 64.6 ± 0.6 kcal/mol
reaction energy: +4.8 ± 0.6 kcal/mol

reactant: BrC1=NC[C@H]([CH:2]=[CH2:1])[C@@H]1[OH:3]
product: BrC1=NC[C@H]2[C@@H]1[O:3][CH2:1][CH2:2]2
bonds: broken O3–H4; formed C1–O3, C2–H4
barrier: 73.4 ± 0.6 kcal/mol
reaction energy: -11.5 ± 0.6 kcal/mol

reactant: C=C[C@H]1CN=[C:1](Br)[C@H:2]1[OH:3]
product: C=CC(C/N=[CH:1]/Br)[CH:2]=[O:3]
bonds: broken C1–C2, O3–H4; formed C1–H4
barrier: 89.0 ± 0.6 kcal/mol
reaction energy: +11.6 ± 0.6 kcal/mol

reactant: CNC[C:1](C)([CH2:2]O)[S:3]C
product: CNC/[C:1](C)=[CH:2]\O.C[SH:3]
bonds: broken C1–S3, C2–H4; formed S3–H4
barrier: 70.0 ± 0.7 kcal/mol
reaction energy: +16.5 ± 0.6 kcal/mol

reactant: CN[CH2:1][C:2](C)(CO)[S:3]C
product: CN/[CH:1]=[C:2](/C)CO.C[SH:3]
bonds: broken C1–H4, C2–S3; formed S3–H4
barrier: 74.6 ± 0.7 kcal/mol
reaction energy: +20.8 ± 0.6 kcal/mol

reactant: CN[CH2:1][C:2](C)(CO)[S:3]C
product: CN[C@@H:1]([C@@H:2](C)CO)[S:3]C
bonds: broken C1–H4, C2–S3; formed C1–S3, C2–H4
barrier: 81.2 ± 0.6 kcal/mol
reaction energy: +1.2 ± 0.6 kcal/mol

reactant: CNC[C:1](C)(SC)[CH2:2][OH:3]
product: CNC[CH:1](C)SC.[CH2:2]=[O:3]
bonds: broken C1–C2, O3–H4; formed C1–H4
barrier: 95.8 ± 0.6 kcal/mol
reaction energy: +21.3 ± 0.6 kcal/mol

reactant: CS[C:3](C)(CO)[CH2:2][NH:1]C
product: CS[CH:3](C)CO.C[N:1]=[CH2:2]
bonds: broken N1–H4, C2–C3; formed C3–H4
barrier: 101.7 ± 0.7 kcal/mol
reaction energy: +20.1 ± 0.6 kcal/mol

reactant: c1ccc(C2C[N:1]2[S:2][CH3:3])cc1
product: [S:2]=[CH2:3].c1ccc(C2C[NH:1]2)cc1
bonds: broken N1–S2, C3–H4; formed N1–H4
barrier: 56.4 ± 0.8 kcal/mol
reaction energy: +17.8 ± 0.8 kcal/mol

reactant: c1ccc([CH:2]2C[N:1]2[S:3][CH3:4])cc1
product: c1ccc([CH:2](C[N:1]=[S:3])[CH3:4])cc1
bonds: broken N1–C2, S3–C4; formed C2–C4
barrier: 67.0 ± 2.1 kcal/mol
reaction energy: -0.6 ± 2.1 kcal/mol

reactant: BN[C:1]12OCN1[S:2]2
product: BN[C:1]1=[N+]([S-:2])CO1
bonds: broken C1–S2
barrier: 10.0 ± 0.5 kcal/mol
reaction energy: -9.0 ± 0.5 kcal/mol

reactant: BN[C:1]12S[N:4]1[CH2:3][O:2]2
product: BN[C:1](S[N:4]=[CH2:3])=[O:2]
bonds: broken C1–N4, O2–C3
barrier: 17.8 ± 0.5 kcal/mol
reaction energy: -42.1 ± 0.5 kcal/mol

reactant: C1N2S[C:2]2(N[BH2:1])[O:3]1
product: C1N2S[C:2]2=[NH+][BH2-:1][O:3]1
bonds: broken C2–O3; formed B1–O3
barrier: 25.7 ± 0.5 kcal/mol
reaction energy: -10.4 ± 0.5 kcal/mol

reactant: C1O[C:3]2([NH:2][BH2:1])S[N:4]12
product: C1O[C:3](=[NH:2])S[N:4]1[BH2:1]
bonds: broken B1–N2, C3–N4; formed B1–N4
barrier: 28.8 ± 0.5 kcal/mol
reaction energy: -32.8 ± 0.5 kcal/mol

reactant: BN[C:1]12S[N:4]1[CH2:3][O:2]2
product: BN[C:1]1=[N:4]S1.[O:2]=[CH2:3]
bonds: broken C1–O2, C3–N4
barrier: 42.1 ± 0.5 kcal/mol
reaction energy: +10.9 ± 0.5 kcal/mol

reactant: C[C:1]#C/C(CN)=C(/ON)[PH2:2]
product: C[CH:1]=C=C(CN)C(ON)=[PH:2]
bonds: broken P2–H3; formed C1–H3
barrier: 35.2 ± 0.7 kcal/mol
reaction energy: -1.8 ± 0.7 kcal/mol

reactant: C[C:1]#C/[C:2](=C(\P)ON)[CH2:3][NH2:4]
product: C[CH:1]=C=[C:2]=C(P)ON.[CH2:3]=[NH:4]
bonds: broken C2–C3, N4–H5; formed C1–H5
barrier: 58.4 ± 0.7 kcal/mol
reaction energy: +34.7 ± 0.7 kcal/mol

reactant: C[CH:1](C#[C:2]O)[CH2:3][CH2:4]O
product: C[CH:1]=C=[CH:2]O.O[CH:4]=[CH2:3]
bonds: broken C1–C3, C4–H5; formed C2–H5
barrier: 55.8 ± 0.3 kcal/mol
reaction energy: +13.4 ± 0.3 kcal/mol

reactant: CC(CC[OH:2])[C:1]#CO
product: C[C@H]1CC[O:2][C@H:1]1[C]O
bonds: broken O2–H3; formed C1–O2, C1–H3
barrier: 57.6 ± 0.3 kcal/mol
reaction energy: +9.0 ± 0.3 kcal/mol

reactant: CC(CCO)[C:1]#C[OH:2]
product: CC(CCO)[CH:1]=C=[O:2]
bonds: broken O2–H3; formed C1–H3
barrier: 63.5 ± 0.3 kcal/mol
reaction energy: -28.6 ± 0.3 kcal/mol

reactant: CC(CC[OH:3])[C:1]#[C:2]O
product: CC1CC[O:3][C:2](O)=[CH:1]1
bonds: broken O3–H4; formed C1–H4, C2–O3
barrier: 70.0 ± 0.5 kcal/mol
reaction energy: -43.3 ± 0.3 kcal/mol

reactant: CC([C:1]#[C:2]O)[CH2:3]CO
product: C[C@H]1/[C:1](=[CH:2]\O)[C@@H:3]1CO
bonds: broken C3–H4; formed C1–C3, C2–H4
barrier: 77.8 ± 2.0 kcal/mol
reaction energy: -6.1 ± 0.3 kcal/mol

reactant: CC(C#CO)[CH2:1][CH2:2][OH:3]
product: CC(C#CO)[CH3:1].[CH2:2]=[O:3]
bonds: broken C1–C2, O3–H4; formed C1–H4
barrier: 94.3 ± 0.3 kcal/mol
reaction energy: +19.1 ± 0.3 kcal/mol

reactant: C1C[C@@:2]2([OH:1])[C@@H]1OPC[S:3]2
product: C1C[C:2](=[O:1])C1OPC[SH:3]
bonds: broken O1–H4, C2–S3; formed S3–H4
barrier: 50.1 ± 0.7 kcal/mol
reaction energy: +11.2 ± 0.7 kcal/mol

reactant: C1PO[C@@H:3]2CC[C@:2]2([OH:1])S1
product: C1PO[CH2:3]CC[C:2](=[O:1])S1
bonds: broken O1–H4, C2–C3; formed C3–H4
barrier: 76.8 ± 0.6 kcal/mol
reaction energy: -13.4 ± 0.6 kcal/mol

reactant: C1PO[C@@H]2C[CH2:3][C@:2]2([OH:1])S1
product: C1POC(C[CH3:3])[C:2](=[O:1])S1
bonds: broken O1–H4, C2–C3; formed C3–H4
barrier: 80.0 ± 0.6 kcal/mol
reaction energy: -14.9 ± 0.6 kcal/mol

reactant: COC[N:2]1[CH2:1][CH2:3]1
product: COC/[N:2]=[CH:1]/[CH3:3]
bonds: broken C1–H4, N2–C3; formed C3–H4
barrier: 60.0 ± 2.0 kcal/mol
reaction energy: -19.3 ± 0.4 kcal/mol

reactant: C[O:4][CH2:3][N:2]1C[CH2:1]1
product: C[O:4][CH2:1]C[N:2]=[CH2:3]
bonds: broken C1–N2, C3–O4; formed C1–O4
barrier: 61.6 ± 0.4 kcal/mol
reaction energy: -12.0 ± 0.4 kcal/mol

reactant: CO[CH2:3][N:2]1C[CH2:1]1
product: CO/[CH:3]=[N:2]/C[CH3:1]
bonds: broken C1–N2, C3–H4; formed C1–H4
barrier: 63.6 ± 2.0 kcal/mol
reaction energy: -28.8 ± 0.4 kcal/mol

reactant: C1[CH2:1][N:2]1[CH2:3][O:4][CH3:5]
product: C([CH3:1])[N:2]=[CH2:3].[O:4]=[CH2:5]
bonds: broken C1–N2, C3–O4, C5–H6; formed C1–H6
barrier: 71.4 ± 0.5 kcal/mol
reaction energy: -3.5 ± 0.4 kcal/mol

reactant: C1C[N:1]1[CH2:2][O:3][CH3:4]
product: C1C[N:1]1[CH3:4].[CH2:2]=[O:3]
bonds: broken N1–C2, O3–C4; formed N1–C4
barrier: 73.4 ± 0.4 kcal/mol
reaction energy: +12.9 ± 0.4 kcal/mol